Calculated reactions and barriers (gas phase, electronic energies; reactants and products apart; closed-shell steps only; from a machine-learned potential)

C(=[NH:1])=[C:2]1C=NC1.CC(C)C(S)[OH:3] → CC(C)[C@@H](S)[O:3][C@@:2]1([C][NH2:1])C=NC1 (addition): broken O3-H4; formed N1-H4, C2-O3; activation energy 184 ± 4 kJ/mol   ΔE = 48 ± 4 kJ/mol

* * *

CN/N=C(/F)[CH3:1].C[C@@H]1[C@H](C)[CH2:2][S:3]1 → CN/N=C(/F)[CH2:1][CH2:2][C@@H](C)[C@@H](C)[SH:3] (two become one): broken C1-H4, C2-S3; formed C1-C2, H4-S3; activation energy 300 ± 9 kJ/mol   ΔE = -77 ± 4 kJ/mol

* * *

BrCC[C:1]12C[N:2]([CH2:3]1)[O:4]2 → BrCC[C:1](C[N:2]=[CH2:3])=[O:4] (rearrangement): broken C1-C3, N2-O4; activation energy 98 ± 9 kJ/mol   ΔE = -319 ± 2 kJ/mol

BrCCC12C[N:2]([CH2:1]1)[O:3]2 → BrCCC1([OH:3])C[N:2]=[CH:1]1 (rearrangement): broken C1-H4, N2-O3; formed O3-H4; activation energy 301 ± 2 kJ/mol   ΔE = -253 ± 2 kJ/mol

* * *

C[C@@H]1[C@:3](C)([CH2:2]C=[CH2:1])[NH:4]1 → C([CH3:1])=[CH2:2].CC1[C:3](C)=[N:4]1 (loss of propene): broken C2-C3, N4-H5; formed C1-H5; activation energy 243 ± 2 kJ/mol   ΔE = 113 ± 2 kJ/mol

C=CC[C@@:1]1([CH3:2])[C@@H](C)[NH:3]1 → C=CC[C:1](C(C)[NH2:3])=[CH2:2] (rearrangement): broken C1-N3, C2-H4; formed N3-H4; activation energy 288 ± 2 kJ/mol   ΔE = -28 ± 2 kJ/mol

C[C@H]1N[C@]1(C[CH:2]=[CH2:1])[CH3:3] → CC1NC12C[CH2:2][CH2:1][CH2:3]2 (rearrangement): broken C3-H4; formed C1-C3, C2-H4; activation energy 444 ± 2 kJ/mol   ΔE = -59 ± 2 kJ/mol